Loss of acetaldehyde: 10 computed examples (electronic energies, gas phase; products apart; closed-shell steps only)

reaction energy in kcal/mol
C=C(N(C)OCC)C(O)(S)S>>C/N=C(/C)C(O)(S)S.CC=O  -28.0 ± 0.8
CCON(SC)C(=N)OF>>CC=O.CS/N=C(\N)OF  -31.3 ± 0.7
B[C@H](C)O[C@H](C)O>>BC(C)O.CC=O  14.1 ± 0.5
C=C[C@H](C(=N)[C@@H](C)F)[C@H](C)O>>C/C=C/C(=N)C(C)F.CC=O  13.0 ± 0.8
CC[C@H](CO[C@@H](C)O)SC>>CC=O.CCC(CO)SC  12.3 ± 0.7
C=COC(C)(C)Cl>>C=C(C)Cl.CC=O  10.2 ± 0.5
CC1OCOC(=O)O1>>CC=O.O=C1OCO1  23.9 ± 0.3
CC1(CF)CCON1>>CC(=N)CF.CC=O  -16.0 ± 0.6
C/C=C(/PC)C(C)=O>>CC=C=PC.CC=O  35.8 ± 0.6
CCC(C)OC(=O)Cl>>CC=O.CCC(=O)Cl  18.2 ± 0.6